Lowest calculated barriers found (gas phase, no zero-point energy; ±2 kcal/mol)

# Cl[C@H]1C2=NS[C@@H]1O2
- Cl/C=C1\N=S=CO1: barrier 6.0 kcal/mol, reaction energy -55.1 kcal/mol
- O=CSN=C=CCl: barrier 10.0 kcal/mol, reaction energy -63.6 kcal/mol
- O=C=NS/C=C\Cl: barrier 15.0 kcal/mol, reaction energy -89.3 kcal/mol
- [O-]C1=N[S+]=CC1Cl: barrier 25.1 kcal/mol, reaction energy -78.1 kcal/mol